[1,2] shift of a group, calculated barrier and reaction energy (electronic energies, gas phase; closed-shell steps only; machine-learned potential)

barrier, reaction energy in kcal/mol
O=[N+]([O-])c1ccc(COS(=O)(=O)O)cc1 → O=NOc1ccc(COS(=O)(=O)O)cc1: 64.8 ± 1.1, 1.4 ± 1.1
F[C@H]1O[C@@H](Cl)S1 → FC1O[CH-][S+]1Cl: 42.4 ± 0.4, 35.0 ± 0.4
CP(C)#CC=O → C/P=C(\C)C=O: 27.9 ± 0.5, -41.5 ± 0.5
CC1=CCSSC1(C)C → CC1=CCS(=S)C1(C)C: 57.5 ± 2.1, 9.4 ± 0.6
C[C@H]1S[C@]1(Cl)C=O → CC1/C(=C\[O-])[S+]1Cl: 57.1 ± 2.1, 35.0 ± 0.5